Halogen transfer, calculated (electronic energies, gas phase; relative to the pair in contact; products in contact; from a machine-learned potential, ±0.03 eV)

reaction energy in eV
ClC1C=CCC1.O=[N+]=O | C1=CCC[CH+]1.O=[N+]([O-])Cl | -0.35
ClC1C=CCC1.O=[N+]=O | C1=CCC[CH+]1.O=NOCl | 0.01
CC#[O+].FC(F)(F)C1C=CCC1 | CC(=O)F.F[C+](F)C1C=CCC1 | 0.76
C=[OH+].FC(F)(F)C1C=CCC1 | F[C+](F)C1C=CCC1.OCF | 0.75